Easiest reactions found, calculated (electronic energies, gas phase; reactants and products apart; closed-shell steps only; from a machine-learned potential)

Reactions of C=NC(C)=C=S.CSC(N)(F)Br

| product | barrier (kJ/mol) | reaction energy (kJ/mol) | kind |
|---|---|---|---|
| CSC(F)(Br)NC/N=C(/C)C=S | 139 ± 4 | -98 ± 4 | addition |
| C/N=C(/C)C(=S)CSC(N)(F)Br | 191 ± 9 | -116 ± 4 | addition |

---

Reactions of CC(=S)[C@H](N)[C@@H](N)[C@H](C)O

| product | barrier (kJ/mol) | reaction energy (kJ/mol) | kind |
|---|---|---|---|
| C[C@@H]1O[C@@](C)(S)[C@H](N)[C@H]1N | 123 ± 3 | -29 ± 3 |  |
| C/C(S)=C(\N)[C@@H](N)[C@H](C)O | 246 ± 3 | -1 ± 3 | [1,3] hydrogen shift |
| CC(=S)[C@H](N)[C@@H]([NH3+])[C-](C)O | 308 ± 3 | 290 ± 3 | [1,3] hydrogen shift |
| C.C[C@@H]1OC(=S)[C@H](N)[C@H]1N | 335 ± 3 | -7 ± 3 | loss of methane |

---

Reactions of SC1=CCCS1

| product | barrier (kJ/mol) | reaction energy (kJ/mol) | kind |
|---|---|---|---|
| S=C=CCCS | 202 ± 2 | 85 ± 2 |  |
| S=C1CCCS1 | 218 ± 2 | -41 ± 2 | [1,3] hydrogen shift |
| S=C(S)C1CC1 | 264 ± 9 | 60 ± 2 | [1,3] shift of a group |
| C/C=C\C(=S)S | 294 ± 2 | 43 ± 2 |  |

---

Reactions of CCCOCC(O)ON

| product | barrier (kJ/mol) | reaction energy (kJ/mol) | kind |
|---|---|---|---|
| CCCOCC=O.NO | 216 ± 3 | 67 ± 3 |  |
| CCCO/C=C/ON.O | 289 ± 3 | 88 ± 3 | loss of water |
| CCCO/C=C\O.NO | 297 ± 3 | 85 ± 3 |  |
| C=C(O)ON.CCCO | 352 ± 3 | 60 ± 3 |  |

---

Reactions of C[C@H]1CC2=N[C@H]2[C@@H]1N

| product | barrier (kJ/mol) | reaction energy (kJ/mol) | kind |
|---|---|---|---|
| C[C@@H](CC#N)[C@@H]1[CH-][NH2+]1 | 155 ± 2 | 75 ± 2 |  |
| C=C[C@@H](N)[C@@H]1NC1=C | 188 ± 2 | 7 ± 2 |  |
| CC1=CC2N=C2C1.N | 296 ± 2 | 63 ± 2 | loss of ammonia |
| CCCC1=NC1C=N | 364 ± 3 | -49 ± 2 |  |

---

Reactions of CSC#CC1(C)N=C1C

| product | barrier (kJ/mol) | reaction energy (kJ/mol) | kind |
|---|---|---|---|
| C=C=NC(C)=C=CSC | 210 ± 3 | -26 ± 3 |  |

---

Reactions of CSC(C)(N)OC#N

| product | barrier (kJ/mol) | reaction energy (kJ/mol) | kind |
|---|---|---|---|
| CC(N)=O.CSC#N | 205 ± 2 | -61 ± 2 |  |

---

Reactions of C=C1CN=C2CC2C1=O

| product | barrier (kJ/mol) | reaction energy (kJ/mol) | kind |
|---|---|---|---|
| C[C@]12CN1C1=C[C@@H]1C2=O | 291 ± 3 | 151 ± 3 |  |

---

Reactions of C/C=C\C(N)P.C=C1CC1(O)F

| product | barrier (kJ/mol) | reaction energy (kJ/mol) | kind |
|---|---|---|---|
| C=C[C@H](C[C@@H]1C[C@]1(O)F)[C@@H](N)P | 140 ± 4 | -151 ± 4 | addition |

---

Reactions of CC1=C(C=S)C1.COCCO

| product | barrier (kJ/mol) | reaction energy (kJ/mol) | kind |
|---|---|---|---|
| CC1(COCCO)C/C1=C/S | 186 ± 3 | -153 ± 3 | addition |
| CO[C@H](CO)[C@]1(C)C/C1=C/S | 189 ± 3 | -145 ± 3 | addition |
| COC[C@H](O)[C@]1(C)C/C1=C/S | 207 ± 3 | -147 ± 3 | addition |

---

Reactions of CC(N)(N)Br.CN/N=C(/F)Cl

| product | barrier (kJ/mol) | reaction energy (kJ/mol) | kind |
|---|---|---|---|
| CN[N-][C@](F)(Cl)[NH2+][C@](C)(N)Br | 150 ± 3 | 143 ± 3 | addition |

---

Reactions of C1=C2OCC2=NN1.C=C(Cl)C(=O)F

| product | barrier (kJ/mol) | reaction energy (kJ/mol) | kind |
|---|---|---|---|
| O=C(F)[C@H](Cl)C[C@]12C=NN=C1CO2 | 182 ± 4 | -62 ± 4 | addition |
| C=C(Cl)[C@](O)(F)[C@@]12COC1=CN=N2 | 199 ± 4 | 34 ± 4 | addition |